Calculated reactions (gas phase, no zero-point energy; closed-shell steps only)

Start: C=C(CO)B(OC)C(C)C
  C=C=CO.COBC(C)C   Ea = 2.74 ± 0.03 eV
  COB(C(C)C)C1(C)CO1   Ea = 2.91 ± 0.03 eV
  C=CB(OC)C(C)C.C=O   Ea = 3.22 ± 0.03 eV  (loss of formaldehyde)
  COB1[C@@H](CO)CC[C@H]1C   Ea = 4.02 ± 0.03 eV
  CC(C)B1OCCC1CO   Ea = 4.12 ± 0.03 eV
Start: C1NNC2CN1O2
  C=NCNNC=O   Ea = 1.52 ± 0.09 eV
  [O-]N1CC=[NH+]NC1   Ea = 1.77 ± 0.02 eV  (ring opening)
  C=CNNCN=O   Ea = 2.51 ± 0.09 eV
Start: C#CC/C(C)=C(/O)C=C
  C=CC(=O)C1(C)CC1=C   Ea = 2.09 ± 0.02 eV